Easiest reactions found, calculated (electronic energies, gas phase; reactants and products apart; closed-shell steps only; machine-learned potential)

Reactant: N#CCNC(=O)C(N)Cc1ccccc1
Product: N#CCN1C(=O)[C@@H](N)C[C@@H]2C=CC=C[C@H]21
Reaction energy: +108 ± 4 kJ/mol
Barrier: 376 ± 4 kJ/mol

Reactant: N#CCNC(=O)C(N)Cc1ccccc1
Product: N#CCN=C=O.NCCc1ccccc1
Reaction energy: +108 ± 4 kJ/mol
Barrier: 391 ± 4 kJ/mol

Reactant: CCB(C)C(O)/C=C\NN
Product: CCB(C)/C=C/C=N/N.O
Reaction energy: -16 ± 3 kJ/mol
Barrier: 136 ± 3 kJ/mol

Reactant: CCB(C)C(O)/C=C\NN
Product: CCB(C)C(O)C/C=N/N
Reaction energy: -46 ± 3 kJ/mol
Barrier: 232 ± 3 kJ/mol

Reactant: CC(=O)N1CS1.Cc1cn[nH]c1S
Product: C[C@@]1([C@](C)(O)N2CS2)C=NNC1=S
Reaction energy: -10 ± 4 kJ/mol
Barrier: 85 ± 4 kJ/mol

Reactant: CC(=O)N1CS1.Cc1cn[nH]c1S
Product: CC(=O)N1S[C@@H]1[C@@]1(S)NNC=C1C
Reaction energy: +47 ± 4 kJ/mol
Barrier: 297 ± 4 kJ/mol

Reactant: C#CCCNC(=O)C(N)B(O)O
Product: C=C=C.C=NC(=O)C(N)B(O)O
Reaction energy: +142 ± 4 kJ/mol
Barrier: 288 ± 4 kJ/mol

Reactant: C#CCCNC(=O)C(N)B(O)O
Product: C#CCCNC=O.N=CB(O)O
Reaction energy: +117 ± 4 kJ/mol
Barrier: 460 ± 4 kJ/mol

Reactant: O=C1OC2CC3(F)[BH-]1[O+]23
Product: O=C1O[C@@H]2C[C@@]1(F)BO2
Reaction energy: -184 ± 3 kJ/mol
Barrier: 31 ± 3 kJ/mol

Reactant: O=C1OC2CC3(F)[BH-]1[O+]23
Product: O=CCC1(F)O[BH-]1C#[O+]
Reaction energy: -35 ± 3 kJ/mol
Barrier: 35 ± 3 kJ/mol

Reactant: O=C1OC2CC3(F)[BH-]1[O+]23
Product: C=C(F)[BH-](C#[O+])OC=O
Reaction energy: -143 ± 3 kJ/mol
Barrier: 97 ± 3 kJ/mol

Reactant: O=C1OC2CC3(F)[BH-]1[O+]23
Product: [O+]#C[BH-]1OC2CC1(F)O2
Reaction energy: +2 ± 3 kJ/mol
Barrier: 108 ± 3 kJ/mol

Reactant: N[C@@H](CCO)C(=O)NC[C@H]1CO1
Product: NC(CCO)C(=O)N/C=C\CO
Reaction energy: -62 ± 4 kJ/mol
Barrier: 276 ± 4 kJ/mol

Reactant: N[C@@H](CCO)C(=O)NC[C@H]1CO1
Product: CC(O)C/N=C(\[O-])C(=[NH2+])CCO
Reaction energy: +6 ± 4 kJ/mol
Barrier: 339 ± 4 kJ/mol

Reactant: N[C@@H](CCO)C(=O)NC[C@H]1CO1
Product: NCCCO.O=C=NCC1CO1
Reaction energy: +87 ± 4 kJ/mol
Barrier: 397 ± 4 kJ/mol

Reactant: NCC(=O)NCC(=O)O
Product: NCC1=NCC(O)(O)O1
Reaction energy: +87 ± 3 kJ/mol
Barrier: 216 ± 3 kJ/mol

Reactant: NCC(=O)NCC(=O)O
Product: NC/C(O)=N\CC(=O)O
Reaction energy: +73 ± 3 kJ/mol
Barrier: 235 ± 3 kJ/mol

Reactant: NCC(=O)NCC(=O)O
Product: NC/C(O)=N/CC(=O)O
Reaction energy: +68 ± 3 kJ/mol
Barrier: 239 ± 3 kJ/mol

Reactant: NCC(=O)NCC(=O)O
Product: N/C=C1\NCC(O)(O)O1
Reaction energy: +138 ± 3 kJ/mol
Barrier: 264 ± 3 kJ/mol

Reactant: NCC(=O)NCC(=O)O
Product: O=C(O)CNC1(O)CN1
Reaction energy: +167 ± 3 kJ/mol
Barrier: 271 ± 3 kJ/mol

Reactant: NCC(=O)NCC(=O)O
Product: N/C=C(/O)NCC(=O)O
Reaction energy: +109 ± 3 kJ/mol
Barrier: 286 ± 3 kJ/mol

Reactant: NCC(=O)NCC(=O)O
Product: N/C=C(/[O-])[NH2+]CC(=O)O
Reaction energy: +170 ± 3 kJ/mol
Barrier: 340 ± 3 kJ/mol

Reactant: NCC(=O)NCC(=O)O
Product: CN.O=C=NCC(=O)O
Reaction energy: +95 ± 3 kJ/mol
Barrier: 456 ± 3 kJ/mol

Reactant: CC(C)=C(C)C(Cl)CO
Product: CC(C)=C(C)/C=C/O.Cl
Reaction energy: +57 ± 3 kJ/mol
Barrier: 197 ± 3 kJ/mol

Reactant: CC(C)=C(C)C(Cl)CO
Product: C[C@@H]1[C@@H](Cl)COC1(C)C
Reaction energy: -49 ± 3 kJ/mol
Barrier: 305 ± 3 kJ/mol

Reactant: CC(C)=C(C)C(Cl)CO
Product: C=C(Cl)C(C)=C(C)C.O
Reaction energy: +49 ± 3 kJ/mol
Barrier: 313 ± 3 kJ/mol

Reactant: CC(C)=C(C)C(Cl)CO
Product: C=C(C)/C(C)=C/Cl.CO
Reaction energy: +102 ± 3 kJ/mol
Barrier: 327 ± 9 kJ/mol